Calculated reactions (gas phase, electronic energies; relative to separate molecules; ±0.04 eV)

C=C(C)/C=C\[C:1]#[N:2].CO/[CH:4]=C/C=[CH2:3] → C=C(C)/C=C\[C:1]1=[N:2][CH:4](OC)C=C[CH2:3]1 ([4+2] cycloaddition): formed C1–C3, N2–C4; activation energy 1.32 eV

C=C(C)/C=C\[C:1]#[N:2].C=[CH:3]/C=[CH:4]/OC → C=C(C)/C=C\[CH:1]=[N:2]\[CH:4](C=[C:3]=C)OC (addition): broken C3–H5; formed C1–H5, N2–C4; activation energy 2.60 eV

C/[CH:1]=C\C#[N:2].C=C/[CH:3]=[CH:4]\OC → C=C[C@@H:3]1[C@H:1](C)C=C=[N:2][C@@H:4]1OC ([4+2] cycloaddition): formed C1–C3, N2–C4; activation energy 1.66 eV